Loss of water, calculated barrier and reaction energy (gas phase, no zero-point energy; products apart; closed-shell steps only; machine-learned potential)

(barrier, reaction energy; eV)
CC(=O)C(=S)C(C)(C)O | C=C(C)C(=S)C(C)=O.O | 3.03 ± 0.03 | 0.57 ± 0.03
OC/C=C/C[SiH3] | C=C/C=C\[SiH3].O | 3.60 ± 0.02 | 0.41 ± 0.02
CP1CC1(N)O | CP1CC1=N.O | 2.73 ± 0.02 | 0.88 ± 0.02
C=C/N=C(\CCO)N=O | C=C/N=C(\C=C)N=O.O | 2.90 ± 0.03 | 0.58 ± 0.09
NCC(O)CCCl | NC/C=C\CCl.O | 3.06 ± 0.02 | 0.82 ± 0.02
CC(O)(CN)C(O)(F)F | C/C(=C/N)C(O)(F)F.O | 3.30 ± 0.03 | 0.57 ± 0.03
C[C@@]1(O)C[C@H](Br)C1 | CC1=CC(Br)C1.O | 3.10 ± 0.02 | 0.76 ± 0.02
C[C@H](O)[C@](C)(N)S | C=CC(C)(N)S.O | 3.04 ± 0.02 | 0.73 ± 0.02
OC(S)C#CNP | O.PNC#CC=S | 1.73 ± 0.02 | 0.30 ± 0.02
CS[C@H]1NC[C@@H]1O | CSC1C=CN1.O | 3.43 ± 0.02 | 0.69 ± 0.02
C=C(O)C(=O)C(O)P | C=C(O)C(=O)C=P.O | 2.06 ± 0.02 | 0.43 ± 0.02
OC/C(=C\S)CSO | O.OC/C(C=S)=C\S | 2.57 ± 0.02 | 0.01 ± 0.02
C=C(C)C/C(CO)=N/O | C=C(C)CC(=C)N=O.O | 2.23 ± 0.03 | 1.10 ± 0.03
COCC(=O)C(C)(O)S | COCC(=O)C(C)=S.O | 1.54 ± 0.03 | 0.59 ± 0.03
N/C=C\N(O)CO | N=C/C=N/CO.O | 0.88 ± 0.02 | -1.07 ± 0.02
CC(O)(O)C[BH2-][OH+]OCC1CC1 | CC(O)(O)CBOCC1CC1.O | 1.26 ± 0.04 | -3.79 ± 0.04
CCC1(O)CO1 | C/C=C1\CO1.O | 3.52 ± 0.01 | 1.22 ± 0.01
C=C[C@H]1[C@@H](CF)[C@]1(C)N(C)O | C=C[C@H]1[C@@H](CF)[C@]1(C)N=C.O | 2.53 ± 0.03 | -0.87 ± 0.03